Calculated start, saddle point and product (gas phase, no zero-point energy; ±0.8 kcal/mol)

CN/C=C(/C)O/C(Cl)=C(\C)S → CC1=CN(C)[C@@](Cl)([C@@H](C)S)O1

Reactant (Å):
C 2.39 0.51 -1.68
N 1.21 -0.11 -1.10
C -0.01 0.31 -1.61
C -1.16 0.47 -0.94
C -2.47 0.85 -1.52
O -1.21 0.33 0.46
C -0.85 -0.88 0.98
Cl -1.59 -2.25 0.23
C -0.05 -0.96 2.06
C 0.57 0.26 2.67
S 0.34 -2.45 2.91
H 2.47 1.58 -1.47
H 3.28 0.01 -1.31
H 2.36 0.38 -2.76
H 1.24 -0.14 -0.10
H -0.03 0.46 -2.68
H -3.21 0.07 -1.35
H -2.84 1.76 -1.05
H -2.38 1.02 -2.59
H 0.39 1.13 2.05
H 1.64 0.11 2.79
H 0.15 0.44 3.66
H -0.39 -3.27 2.16

Transition state (Å), 42.5 kcal/mol above it:
C 2.21 -0.37 -1.73
N 0.91 -0.52 -1.10
C 0.09 0.53 -1.20
C -1.19 0.61 -0.71
C -2.13 1.73 -0.97
O -1.80 -0.39 0.00
C -1.18 -1.20 0.84
Cl -2.06 -2.64 1.07
C 0.14 -0.96 1.36
C 0.29 0.41 2.02
S 0.85 -2.23 2.41
H 2.45 0.67 -1.98
H 2.98 -0.75 -1.07
H 2.24 -0.96 -2.65
H 0.77 -0.89 0.33
H 0.42 1.42 -1.74
H -3.07 1.36 -1.38
H -2.37 2.29 -0.06
H -1.70 2.42 -1.69
H -0.21 1.19 1.45
H 1.35 0.66 2.09
H -0.13 0.40 3.03
H 1.00 -3.16 1.46

Product (Å), at -22.3 kcal/mol:
C 1.03 -1.70 -1.49
N 0.64 -0.41 -0.94
C -0.07 0.44 -1.82
C -0.92 1.18 -1.12
C -1.86 2.28 -1.44
O -0.82 0.83 0.22
C -0.06 -0.33 0.30
Cl -1.28 -1.79 0.46
C 0.77 -0.26 1.57
C -0.09 -0.16 2.83
S 1.95 -1.61 1.81
H 1.74 -1.52 -2.30
H 1.51 -2.31 -0.73
H 0.17 -2.25 -1.88
H 1.35 0.66 1.46
H 0.14 0.45 -2.88
H -2.87 2.02 -1.14
H -1.57 3.19 -0.93
H -1.85 2.47 -2.51
H -0.87 0.59 2.69
H 0.54 0.12 3.67
H -0.56 -1.11 3.05
H 2.86 -1.17 0.93

Changing bonds at start, saddle and product (Å; atoms numbered as listed): N2–H15 1.01, 1.49, 2.72; N2–C7 3.03, 2.93, 1.43; C9–H15 2.64, 1.21, 1.09